Calculated relative energies of isomers, kcal/mol (electronic energies, gas phase; best shapes found; ±0.6 kcal/mol)

CC[C@@]1(C)S[C@]1(C)N < C/C=C(/C)C(C)(N)S < C/C=C(/C)C(C)([NH3+])[S-]
0.0, 10.2, 31.6

O=C(O)C(O)C[N+](=O)[O-] < O=NOCC(O)C(=O)O < O=C(O)C(O)/C=[N+](\[O-])O < O=C(O)C(O)/C=[N+](/[O-])O
0.0, 1.7, 14.6, 16.3

CC1=NC1C(F)=C=N < C/C(C=N)=N\C#CF < CC1(NC#CF)C=N1 < [CH]/N=C(/C)NC#CF
0.0, 1.8, 33.0, 46.3

CC1N=CNCC1=O < CC1=C(O)CNC=N1 < CC1N=CNC=C1O < C[C@@H]1N2C=NC[C@@]12O < C=N/C=N\C(C)C=O
0.0, 5.6, 7.4, 23.9, 27.5